Isomers by computed energy, kcal/mol (gas phase, no zero-point energy; best shapes found; from a machine-learned potential)

isomer,energy
CC(N)/C(=C\O)C1=NC1=O,0.0
C[C@H](N)[C@@H](C=O)C1=NC1=O,10.8 ± 0.7
C[C@H]1N[C@]2(O)N=C2/C1=C/O,40.4 ± 0.7
CC(=[NH2+])/C(=C\O)C1=C([O-])N1,48.2 ± 2.1

---

isomer,energy
Cn1cc([SiH3])cc1C=S,0.0
CN1CC([SiH3])=CC1=C=S,36.1 ± 0.6
CN/C=C(/[SiH3])C=C=C=S,40.9 ± 0.6
CN1CC(=[SiH2])C=C1C=S,43.4 ± 2.1
C/N=C/C([SiH3])C=C=C=S,53.0 ± 0.6
C=NC/C([SiH3])=C\C#CS,58.6 ± 0.6

---

isomer,energy
C/C=N/C(=N/C)C(O)/C=N/N,0.0
C/C=N/C(NC)/C(O)=C\N=N,5.2 ± 0.8
C/C=N/C1C(=O)CN(N)N1C,9.5 ± 0.8
C/C=N/C1C(O)=CN(N)N1C,16.5 ± 0.8
C=NN(N)/C=C(O)\C=N/CC,34.7 ± 0.8
C=C/N=C\C(O)=C/N(N)NC,41.0 ± 0.8
C/C=N/[C-]1C(O)=C[NH+](N)N1C,58.4 ± 0.8

---

isomer,energy
CCCC(=N)C(N)=O,0.0
CCCC1=C(N)ON1,78.4 ± 0.6
CCCC1[N-]OC1=[NH2+],104.1 ± 0.6

---

isomer,energy
CC1=NCC(CN)C1,0.0
C=NC(C)/C=C/CN,26.3 ± 0.6
C[C@H]1[C@@H](/C=C\N)N1C,30.0 ± 0.6

---

isomer,energy
O=C(Cl)/C(Cl)=C\O,0.0
O=CC(Cl)C(=O)Cl,4.6 ± 0.5
O=C/C(Cl)=C(\O)Cl,6.5 ± 0.5
O=C1O[C@H](Cl)[C@@H]1Cl,6.6 ± 0.5
O=C(Cl)O/C=C/Cl,8.0 ± 0.5
O=CO/C(Cl)=C/Cl,13.8 ± 0.5